Hydrogen shift: 10 computed examples (gas phase, no zero-point energy; closed-shell steps only; machine-learned potential)

barrier, reaction energy in eV
SC1[CH-][O+]=[SiH]O1>>SC1C[O+]=[Si-]O1  0.59 ± 0.02  -2.01 ± 0.02
C1=C2NCCC12>>[CH-]1CC2CC2=[NH+]1  2.12 ± 0.02  0.12 ± 0.02
COC1(N)CC=NN1>>COC1(N)C=C[N-][NH2+]1  2.67 ± 0.02  1.37 ± 0.03
Cc1c[nH][pH]c1=O>>CC1=C([O-])P=[NH+]C1  3.42 ± 0.09  1.12 ± 0.09
N=C1CNSC1>>[NH-]C1=CN[SH+]C1  3.10 ± 0.02  2.93 ± 0.02
CCN1COCC1(C)O>>CC[NH+]1CO[CH-]C1(C)O  3.38 ± 0.03  2.74 ± 0.03
C[C@@H]1C=CNC[C@H]1C>>C[C-]1C[NH2+]C=CC1C  3.52 ± 0.02  3.39 ± 0.02
FC[C@@H]1CCN[C@@H](F)CO1>>FC[C@@H]1CC[NH2+][C@@H](F)[CH-]O1  3.47 ± 0.03  3.23 ± 0.03
CC1=[O+][BH2-]C(C)CC(Br)=C1C>>CC1=C(C)[C@@H](Br)C[C@@H](C)BO1  0.57 ± 0.03  -1.56 ± 0.03
CNC1(C)[BH2-][S+]=C(Br)C1>>CN[C@@]1(C)BS[C@H](Br)C1  1.22 ± 0.03  -1.40 ± 0.03